Loss of hydrogen sulfide, calculated (gas phase, electronic energies; products apart; closed-shell steps only; from a machine-learned potential)

reaction energy, barrier in kcal/mol
- C=C(C=C=N)C(O)S → C=C(C=O)C=C=N.S: 8.5 ± 0.6, 44.5 ± 0.6
- CPC(C)(C)C(N)CS → C=C(N)C(C)(C)PC.S: 15.8 ± 0.7, 74.2 ± 0.6
- CO[C@H](C)[C@@H](F)S → CO/C(C)=C/F.S: 21.2 ± 0.5, 77.3 ± 0.5
- N#CNCC(S)(CN)CBr → N#CN/C=C(\CN)CBr.S: 15.7 ± 0.7, 72.9 ± 2.1
- CO[C@](N)(S)[C@@H](C)S → COC(=N)C(C)S.S: 5.6 ± 0.6, 32.9 ± 0.6
- CCC(S)CN(C)N → CC/C=C/N(C)N.S: 16.8 ± 0.6, 70.5 ± 0.6
- CO[C@](N)(S)[C@@H](C)S → C=CC(N)(S)OC.S: 24.1 ± 0.6, 66.6 ± 0.6
- N#CNCC(S)(CN)CBr → N#CNC/C(=C\N)CBr.S: 13.2 ± 0.7, 64.3 ± 0.7
- C=CC/C(=C/CS)CC → C=C/C=C(\C=C)CC.S: 13.1 ± 0.6, 65.4 ± 0.8
- CCC(S)CN(C)N → C/C=C/CN(C)N.S: 20.5 ± 0.6, 70.3 ± 0.6